Calculated reactions (electronic energies, gas phase; relative to separate molecules; ±0.7 kcal/mol)

Reactant: CC[C@H](O)[C@@](N)(F)OC
Product: CCC(O)C(=N)OC.F
Barrier: 37 kcal/mol

Reactant: CC[C@H](O)[C@@](N)(F)OC
Product: CC/C(O)=C(/N)OC.F
Barrier: 41 kcal/mol

Reactant: CC[C@H](O)[C@@](N)(F)OC
Product: CCC(O)C(=N)F.CO
Barrier: 52 kcal/mol

Reactant: CC[C@H](O)[C@@](N)(F)OC
Product: CC.COC(N)(F)C=O
Barrier: 92 kcal/mol


Reactant: C=C(C#N)CBr.CC1NC1=C=O
Product: C[C@H]1N[C@]12C(=O)C[C@]2(C#N)CBr
Barrier: 11 kcal/mol

Reactant: C=C(C#N)CBr.CC1NC1=C=O
Product: C=C(/C=N/C(=O)C1=C(C)N1)CBr
Barrier: 44 kcal/mol


Reactant: [N-]=[N+]=NC(=O)CCC(=O)O
Product: N#N.O=C=NCCC(=O)O
Barrier: 28 kcal/mol

Reactant: [N-]=[N+]=NC(=O)CCC(=O)O
Product: O=C=CCC(=O)O.[N-]=[N+]=N
Barrier: 59 kcal/mol

Reactant: [N-]=[N+]=NC(=O)CCC(=O)O
Product: O=C(O)CC1NN=NC1=O
Barrier: 72 kcal/mol


Reactant: NC(=S)C1=CC1.NC(=S)CCS
Product: N=C(CCS)SC1(C(N)=S)CC1
Barrier: 29 kcal/mol


Reactant: CC(CCO)OCN=O
Product: C=NO.CC(=O)CCO
Barrier: 41 kcal/mol

Reactant: CC(CCO)OCN=O
Product: C/C=C/CO.O=NCO
Barrier: 71 kcal/mol

Reactant: CC(CCO)OCN=O
Product: C=CC(C)OCN=O.O
Barrier: 72 kcal/mol

Reactant: CC(CCO)OCN=O
Product: C=O.CC(C)OCN=O
Barrier: 95 kcal/mol


Reactant: Br.CC(=O)N=[N+]=[N-]
Product: CC(O)(Br)N=[N+]=[N-]
Barrier: 19 kcal/mol